[1,5] shift of a group, calculated reaction energy (gas phase, electronic energies; closed-shell steps only)

reaction energy in kcal/mol
CC1C=NC(Br)=C1>>CC1C=CC(Br)=N1  -6.1 ± 0.5
C=CC1=NC(C)C=C1>>C=CC1=CC(C)C=N1  3.4 ± 0.6
C=C(CC)NCSS>>CC/C(CS)=[NH+]\C[S-]  20.8 ± 0.6
CSC1=C(N=O)COCC1>>CO/N=C1/COCCC1=S  -0.5 ± 0.7
C=CC(C=C)=NOC>>C=C/C(=C/CC)N=O  5.1 ± 0.6
CC#C/C(C)=C/CO>>C=CC(C)=C=C(C)O  -4.4 ± 0.3